Loss of hydrogen, calculated barrier (gas phase, electronic energies; closed-shell steps only)

barrier in kJ/mol
C/C(C[SiH2]Br)=C(\F)S → C/C(=C/[SiH2]Br)C(F)=S.[H][H]: 229 ± 2
CN(S)CCC#CN → CN(S)CC=C=C=N.[H][H]: 374 ± 2
C=C(N)N(C)C → C=C([NH-])[N+](=C)C.[H][H]: 352 ± 2
C=[OH+] → C#[O+].[H][H]: 365 ± 1
CC1(/C(O)=C/N)OCCO1 → CC1(C(=O)C=N)OCCO1.[H][H]: 322 ± 3
[BH3-]/[O+]=C\CSC → BO/C=C/SC.[H][H]: 102 ± 2
CC1=C(Cl)C(C)N1 → CC1=NC(C)=C1Cl.[H][H]: 346 ± 2
FC1CNC=N1 → FC1=NC=NC1.[H][H]: 307 ± 2
CC1=C(O)CCN1 → CC1=NCCC1=O.[H][H]: 428 ± 2
B[C@H](CCC)[SiH2][C@@H](P)S → CCC[C@H]1BP[C@@H](S)[SiH2]1.[H][H]: 89 ± 3
CBNCC(=S)C(C)N → CB1NCC(=S)C1(C)N.[H][H]: 249 ± 3
CC1=C(CN)NOC1 → Cc1conc1CN.[H][H]: 221 ± 2